Calculated reactions, lowest barriers found (electronic energies, gas phase; products apart; closed-shell steps only; machine-learned potential)

CCNO/N=C(\Cl)OC
- CC[NH+]([O-])/N=C(\Cl)OC: barrier 118 ± 9 kJ/mol, ΔE 0 ± 3 kJ/mol  ([1,2] shift of a group)
- CC=N.COC(Cl)N=O: barrier 178 ± 3 kJ/mol, ΔE -1 ± 3 kJ/mol
- CCNC(Cl)(N=O)OC: barrier 190 ± 9 kJ/mol, ΔE -90 ± 3 kJ/mol  ([1,3] shift of a group)
- CC=N.CO/C(Cl)=N/O: barrier 278 ± 3 kJ/mol, ΔE -84 ± 3 kJ/mol
- CNCO/N=C(\Cl)OC: barrier 337 ± 3 kJ/mol, ΔE -100 ± 3 kJ/mol

* * *

C=C(CO)C(C)(C)CSC
- CSCC(C)(C)C1(C)CO1: barrier 282 ± 3 kJ/mol, ΔE 29 ± 3 kJ/mol
- CSCC(C)(C)[C@H]1C[C@H]1O: barrier 318 ± 3 kJ/mol, ΔE 26 ± 3 kJ/mol
- CC1(C)CSCC1(C)CO: barrier 355 ± 3 kJ/mol, ΔE -86 ± 3 kJ/mol
- C.C=C1C(O)SCC1(C)C: barrier 361 ± 9 kJ/mol, ΔE -20 ± 3 kJ/mol  (loss of methane)
- C=CC(C)(C)CSC.C=O: barrier 384 ± 3 kJ/mol, ΔE 81 ± 3 kJ/mol  (loss of formaldehyde)

* * *

CC(C)(N)CNC=N
- C#N.CC(C)(N)CN: barrier 279 ± 2 kJ/mol, ΔE 71 ± 2 kJ/mol  (loss of hydrogen cyanide)
- C=C(C)CNC=N.N: barrier 316 ± 2 kJ/mol, ΔE 77 ± 2 kJ/mol  (loss of ammonia)
- CC(C)=N.CNC=N: barrier 439 ± 2 kJ/mol, ΔE 78 ± 2 kJ/mol
- C=NC=N.CC(C)N: barrier 441 ± 2 kJ/mol, ΔE 133 ± 2 kJ/mol

* * *

C=C(/C=C(\P)N(C)O)ON
- CN(O)C(=P)[C@H]1C[C@@H]1ON: barrier 219 ± 9 kJ/mol, ΔE 26 ± 3 kJ/mol
- C=N/C(P)=C/C(=C)ON.O: barrier 235 ± 3 kJ/mol, ΔE -99 ± 3 kJ/mol  (loss of water)
- C=C(C=C=NC)ON.OP: barrier 239 ± 3 kJ/mol, ΔE -86 ± 3 kJ/mol
- C=C=CC(P)N(C)O.N=O: barrier 278 ± 3 kJ/mol, ΔE 178 ± 3 kJ/mol

* * *

CO/C(=N/O)C(C)=O
- COC1=NOC1(C)O: barrier 212 ± 2 kJ/mol, ΔE 47 ± 2 kJ/mol
- CC(=O)O.COC#N: barrier 233 ± 2 kJ/mol, ΔE -132 ± 2 kJ/mol  (loss of acetic acid)
- C=C(O)/C(=N\O)OC: barrier 292 ± 2 kJ/mol, ΔE 24 ± 2 kJ/mol  ([1,3] hydrogen shift)
- COC(N=O)C(C)=O: barrier 313 ± 2 kJ/mol, ΔE 80 ± 2 kJ/mol  ([1,3] hydrogen shift)
- C.COC1=NOC1=O: barrier 329 ± 3 kJ/mol, ΔE 79 ± 2 kJ/mol  (loss of methane)
- C.COC(=C=O)N=O: barrier 330 ± 3 kJ/mol, ΔE 187 ± 2 kJ/mol  (loss of methane)

* * *

CC(C)[C@]1(S)O[C@H]1F
- CC(C)C(=S)C(O)F: barrier 122 ± 2 kJ/mol, ΔE -65 ± 2 kJ/mol
- CC(C)C(=O)C(F)S: barrier 230 ± 2 kJ/mol, ΔE -72 ± 2 kJ/mol

* * *

CC1=C(S)PC1
- C=C(C)C(=P)S: barrier 109 ± 2 kJ/mol, ΔE 13 ± 2 kJ/mol  (ring opening)
- C[C@]12CP1[C@@H]2S: barrier 230 ± 9 kJ/mol, ΔE 14 ± 2 kJ/mol
- CC12C[PH2]1C2=S: barrier 237 ± 2 kJ/mol, ΔE 106 ± 2 kJ/mol
- C=C1CPC1=S.[H][H]: barrier 239 ± 2 kJ/mol, ΔE 145 ± 2 kJ/mol  (loss of hydrogen)
- C.S=C=C1CP1: barrier 348 ± 2 kJ/mol, ΔE 129 ± 2 kJ/mol  (loss of methane)

* * *

NCSC1CCC=NC1
- C=N.SC1CCC=NC1: barrier 214 ± 3 kJ/mol, ΔE 92 ± 3 kJ/mol
- NCSC1CC[C]NC1: barrier 338 ± 3 kJ/mol, ΔE 148 ± 3 kJ/mol  ([1,2] hydrogen shift)
- C=NC(CN)CCC=S: barrier 390 ± 9 kJ/mol, ΔE 85 ± 3 kJ/mol

* * *

C#C[C@]12CC(=C)[C@H]1C[C@H](Br)O2
- BrC1CC=C2CC=C=C(C2)O1: barrier 214 ± 3 kJ/mol, ΔE 58 ± 3 kJ/mol  ([3,3] sigmatropic shift)
- C=C=C1CC(=C)C=CC(Br)O1: barrier 286 ± 3 kJ/mol, ΔE -19 ± 3 kJ/mol
- C#CC1=CC(=C)[C@H]1C[C@@H](O)Br: barrier 290 ± 3 kJ/mol, ΔE 26 ± 3 kJ/mol
- C#CC[C@@]1(C#C)CC[C@H](Br)O1: barrier 458 ± 3 kJ/mol, ΔE 35 ± 3 kJ/mol

* * *

C[C@H](Br)[C@](Cl)(C#CN=O)CF
- [O-][N+]#C[C@@H]1C[C@H](Br)[C@@]1(Cl)CF: barrier 175 ± 3 kJ/mol, ΔE -131 ± 3 kJ/mol
- CC(Br)C(=C=C(Cl)N=O)CF: barrier 181 ± 3 kJ/mol, ΔE -48 ± 3 kJ/mol  ([1,3] shift of a group)
- C=CBr.O=NC=C=C(Cl)CF: barrier 246 ± 3 kJ/mol, ΔE 76 ± 3 kJ/mol
- CC(Br)/C(C#CN=O)=C\F.Cl: barrier 253 ± 9 kJ/mol, ΔE 52 ± 3 kJ/mol  (loss of hydrogen chloride)
- C/C(Br)=C(/C#CN=O)CF.Cl: barrier 259 ± 3 kJ/mol, ΔE 50 ± 3 kJ/mol  (loss of hydrogen chloride)
- Br.C=CC(Cl)(C#CN=O)CF: barrier 260 ± 3 kJ/mol, ΔE 95 ± 3 kJ/mol  (loss of hydrogen bromide)
- C[C@@]1(Br)C(=C=NO)[C@]1(Cl)CF: barrier 275 ± 3 kJ/mol, ΔE -28 ± 3 kJ/mol
- C[C@H](Br)[C@@]1(Cl)C/C1=C(\F)N=O: barrier 299 ± 3 kJ/mol, ΔE -38 ± 3 kJ/mol

* * *

COC/[O+]=C(C)\C=C\C(C)C
- C=[O+]COC(C)/C=C/C(C)C: barrier 179 ± 2 kJ/mol, ΔE 107 ± 2 kJ/mol  ([1,5] hydrogen shift)

* * *

NC/N=C/CC#CBr
- NCN/C=C/C#CBr: barrier 264 ± 2 kJ/mol, ΔE -7 ± 2 kJ/mol  ([1,3] hydrogen shift)
- C=N/C=C/C#CBr.N: barrier 270 ± 2 kJ/mol, ΔE 58 ± 2 kJ/mol  (loss of ammonia)